Calculated start, saddle point and product (gas phase, no zero-point energy; ±0.7 kcal/mol)

O=CCc1ccc(Cl)cc1.[OH-] → O.O=CCc1[c-]cc(Cl)cc1 (hydrogen transfer between molecules)

19
reactant, positions in Å
C -0.58 0.43 2.35
C -0.02 1.25 1.21
O -0.13 0.45 3.48
C 0.40 0.34 0.09
C 1.73 -0.02 -0.09
C 2.12 -0.88 -1.11
C 1.14 -1.39 -1.96
Cl 1.61 -2.47 -3.25
C -0.20 -1.05 -1.80
C -0.58 -0.18 -0.78
H -1.47 -0.16 2.07
H -0.87 1.85 0.87
H 0.81 1.84 1.58
H 2.48 0.37 0.58
H 3.15 -1.16 -1.25
H -0.94 -1.46 -2.47
H -1.61 0.13 -0.60
O -2.79 1.09 0.53
H -3.72 1.29 0.44

19
transition state, 9.2 kcal/mol above the reactant
C 0.09 0.55 2.62
C -0.10 1.21 1.30
O 0.78 0.96 3.54
C 0.26 0.28 0.16
C 1.51 -0.36 0.18
C 1.87 -1.22 -0.86
C 0.97 -1.40 -1.89
Cl 1.42 -2.48 -3.21
C -0.27 -0.77 -1.91
C -0.67 0.09 -0.87
H -0.44 -0.42 2.73
H -1.16 1.47 1.19
H 0.50 2.13 1.29
H 2.20 -0.19 1.00
H 2.83 -1.72 -0.86
H -0.93 -0.97 -2.75
H -1.89 0.77 -0.72
O -2.85 1.43 -0.39
H -3.62 0.93 -0.68

19
product, 6.1 kcal/mol relative to the reactant
C -0.50 0.51 2.38
C 0.13 1.30 1.26
O -0.13 0.54 3.54
C 0.46 0.38 0.10
C 1.78 -0.02 -0.06
C 2.13 -0.89 -1.09
C 1.11 -1.34 -1.92
Cl 1.53 -2.44 -3.23
C -0.21 -0.95 -1.75
C -0.60 -0.06 -0.72
H -1.33 -0.13 2.06
H -0.62 2.02 0.93
H 1.00 1.82 1.65
H 2.56 0.34 0.61
H 3.15 -1.21 -1.25
H -0.94 -1.34 -2.44
H -2.24 0.58 -0.34
O -3.13 0.97 -0.03
H -3.64 0.19 0.19

Bond lengths, start to saddle to product (Å; atoms in order): C10-H17 1.10, 1.41, 1.80; H17-O18 1.89, 1.21, 1.02


O=CCCCO → OC1CCCO1

14
reactant, positions in Å
C 0.77 0.45 0.39
C -0.06 0.74 -0.85
C -0.31 -0.45 -1.73
O 0.14 -1.56 -1.53
C -0.07 -0.09 1.54
O -0.92 -1.16 1.15
H 1.26 1.37 0.73
H 1.55 -0.26 0.13
H -1.04 1.16 -0.60
H 0.42 1.49 -1.50
H -0.93 -0.27 -2.62
H 0.59 -0.39 2.36
H -0.73 0.69 1.92
H -0.41 -1.75 0.59

14
transition state, 36.4 kcal/mol above the reactant
C 0.84 0.64 0.46
C 0.09 0.80 -0.86
C -0.54 -0.55 -1.10
O 0.24 -1.58 -1.34
C -0.16 -0.11 1.34
O -0.84 -1.04 0.48
H 1.13 1.59 0.90
H 1.73 0.03 0.31
H -0.68 1.57 -0.78
H 0.75 1.03 -1.69
H -1.54 -0.55 -1.56
H 0.29 -0.66 2.16
H -0.92 0.57 1.74
H -0.11 -1.75 -0.08

14
product, -6.6 kcal/mol relative to the reactant
C 0.79 0.77 0.52
C 0.09 0.76 -0.84
C -0.57 -0.60 -0.81
O 0.41 -1.56 -1.17
C -0.22 0.03 1.40
O -1.01 -0.78 0.51
H 1.00 1.77 0.89
H 1.72 0.21 0.46
H -0.67 1.53 -0.89
H 0.77 0.86 -1.68
H -1.44 -0.70 -1.45
H 0.26 -0.61 2.13
H -0.89 0.71 1.91
H 0.04 -2.42 -0.98

Bond lengths, start to saddle to product (Å; atoms in order): O6-H14 0.96, 1.17, 2.46; C3-O6 3.03, 1.68, 1.40; O4-H14 2.20, 1.32, 0.96


FC(F)(F)OC/C=C/CCl → C=CC(F)CCl.O=C(F)F

16
reactant, positions in Å
C -0.93 0.92 -0.45
C -0.32 0.41 0.61
C 1.15 0.55 0.82
C -2.39 0.86 -0.75
Cl -3.36 0.03 0.49
O 1.82 -0.72 1.01
C 1.89 -1.52 -0.06
F 0.72 -2.09 -0.36
F 2.30 -0.88 -1.17
F 2.76 -2.48 0.20
H -0.34 1.43 -1.21
H -0.88 -0.12 1.37
H 1.62 1.09 0.00
H 1.36 1.07 1.75
H -2.56 0.33 -1.69
H -2.80 1.86 -0.85

16
transition state, 54.2 kcal/mol above the reactant
C -0.71 0.56 -0.34
C -0.34 0.81 0.97
C 0.97 1.15 1.19
C -2.06 0.15 -0.80
Cl -3.10 -0.49 0.47
O 1.92 -0.89 0.85
C 1.73 -1.19 -0.31
F 0.12 -1.23 -0.65
F 2.07 -0.30 -1.29
F 2.04 -2.40 -0.77
H -0.07 0.93 -1.13
H -0.98 0.51 1.78
H 1.60 1.47 0.37
H 1.38 1.21 2.18
H -1.97 -0.59 -1.58
H -2.54 1.04 -1.21

16
product, 7.1 kcal/mol relative to the reactant
C -0.61 0.14 -0.43
C -0.33 0.75 0.90
C 0.51 1.76 1.05
C -2.05 0.22 -0.88
Cl -3.18 -0.50 0.29
O 2.57 -1.47 1.05
C 2.40 -1.65 -0.10
F -0.25 -1.21 -0.40
F 2.47 -0.74 -1.04
F 2.14 -2.80 -0.67
H 0.00 0.61 -1.20
H -0.86 0.32 1.74
H 1.05 2.17 0.21
H 0.70 2.20 2.02
H -2.18 -0.32 -1.82
H -2.33 1.26 -1.01

Bond lengths, start to saddle to product (Å; atoms in order): C3-O6 1.44, 2.28, 3.83; C7-F8 1.34, 1.64, 2.70; C1-F8 3.44, 2.00, 1.40